C=COC with 10 partners: lowest calculated barriers found (gas phase, no zero-point energy; reactants and products apart; closed-shell steps only)

| partner | products | barrier (kcal/mol) | reaction energy (kcal/mol) |
|---|---|---|---|
| dimethylborane | COCCB(C)C | 3.2 ± 0.5 | -29.9 ± 0.5 |
| hydroxyborane | COCCBO | 13.5 ± 0.4 | -30.1 ± 0.4 |
| formic acid | COC(C)OC=O | 22.9 ± 0.3 | -19.3 ± 0.3 |
| isoprene | COC1CC=C(C)CC1 | 26.6 ± 0.4 | -41.0 ± 0.4 |
| imidazole | CO[C@@H]1C[C@H]2C=N[C@@H]1N2 | 31.7 ± 0.6 | -1.6 ± 0.6 |
| hydroxylamine | COC(C)ON | 44.5 ± 0.4 | -21.2 ± 0.4 |
| water | COC(C)O | 48.6 ± 0.2 | -18.9 ± 0.2 |
| boron trifluoride | CO/C=C\B(F)F.F | 49.1 ± 0.6 | +27.5 ± 0.6 |
| hydrazine | COC(C)NN | 51.1 ± 0.4 | -24.7 ± 0.4 |
| methylamine | CNC(C)OC | 51.6 ± 0.4 | -21.8 ± 0.4 |